Calculated reactions (gas phase, no zero-point energy; relative to separate molecules; closed-shell steps only; machine-learned potential)

O=C(Br)CC1CO1

| product | barrier (kcal/mol) |
|---|---|
| Br.O=C=CC1CO1 | 41.9 ± 0.6 |
| O=C(Br)/C=C/CO | 53.9 ± 0.5 |
| C=CCOC(=O)Br | 54.3 ± 0.5 |
| O=C1CC(Br)CO1 | 58.7 ± 0.5 |
| O=CCCC(=O)Br | 62.3 ± 2.1 |
| CC(=O)CC(=O)Br | 62.3 ± 2.1 |
| O/C(Br)=C\C1CO1 | 78.0 ± 0.5 |
| BrCC1CO1.[C-]#[O+] | 79.3 ± 0.5 |

* * *

COCOCC(C)=O.O=COO

| product | barrier (kcal/mol) |
|---|---|
| CC(=O)COCOCC(O)OO | 84.2 ± 0.5 |

* * *

CC#C/C=C/C(C=O)[Si](C)(C)C

| product | barrier (kcal/mol) |
|---|---|
| CC#C/C=C/C(=C/O)[Si](C)(C)C | 60.8 ± 0.8 |

* * *

C=C(C)C(=C=CC)CF

| product | barrier (kcal/mol) |
|---|---|
| C/C=C1/CC(C)=C1CF | 36.6 ± 0.6 |
| CC#CC(CF)=C(C)C | 51.4 ± 0.6 |
| C=C(C)C(=C)C#CC.F | 65.3 ± 0.7 |
| C=C/C=C(/CF)C(=C)C | 74.0 ± 0.7 |

* * *

CCO.COCOCC(C)C

| product | barrier (kcal/mol) |
|---|---|
| CCOCOCC(C)C.CO | 61.5 ± 0.4 |
| CCCC(C)COCOC.O | 99.4 ± 2.0 |

* * *

C#CCOCOC.c1c[nH]cn1

| product | barrier (kcal/mol) |
|---|---|
| COCOCC1=C[C@H]2C=N[C@@H]1N2 | 31.0 ± 0.8 |
| C=C(COCOC)n1ccnc1 | 60.3 ± 0.8 |
| COCOC/C=C/n1ccnc1 | 62.5 ± 0.8 |
| C1=N[C@H]2COCOC/C=C/[C@H]2N1 | 63.0 ± 2.2 |
| C#CCO[C@H](OC)[C@@H]1C=NCN1 | 69.8 ± 2.2 |

* * *

NC(=O)/C=C\C(Cl)C=O

| product | barrier (kcal/mol) |
|---|---|
| NC(=O)/C=C\C(Cl)=C/O | 26.2 ± 0.6 |
| N/C(=C/C=C/Cl)OC=O | 41.5 ± 0.7 |
| NC1=C[C@H]2O[C@@H](O1)[C@@H]2Cl | 43.6 ± 0.7 |
| N=C(O)/C=C\C(Cl)C=O | 45.4 ± 0.6 |

* * *

C=CN(C)C.COCOCF

| product | barrier (kcal/mol) |
|---|---|
| CO[C@H](OCF)[C@H](C)N(C)C | 73.5 ± 0.8 |